CSC(=O)CC(=O)O with 12 partners: lowest computed barriers found (gas phase, electronic energies; reactants and products apart)

barrier and reaction energy in kcal/mol
formaldehyde oxide → CSCOOC(=O)CC(=O)O   -0.5 ± 0.8   -53.7 ± 0.8
acetic acid → CSC(O)(CC(=O)O)OC(C)=O   17.3 ± 0.8   2.4 ± 0.8
formic acid → CSC(O)(CC(=O)O)OC=O   18.6 ± 0.8   3.1 ± 0.8
ozone → O=C(O)CC(=O)SCOOO   25.9 ± 2.1   -41.3 ± 0.8
pyrrole → CSC(=O)CC(=O)OC1CC=CN1   29.9 ± 0.9   5.4 ± 0.9
hydroxylamine → CSC(=O)CC(O)(O)NO   30.3 ± 0.7   -4.4 ± 0.7
methyl vinyl ether → COC(C)O/C(O)=C\C(=O)SC   31.2 ± 0.8   -1.0 ± 0.8
2-methoxybutadiene → COC1=CCOC(O)(CC(=O)SC)C1   31.5 ± 1.0   -13.5 ± 1.0
hydrazine → CSC(=O)CC(O)(O)NN   32.4 ± 0.7   -6.3 ± 0.7
phenol → CSC(=O)CC(O)(O)C1C=CC=CC1=O   35.3 ± 1.1   14.4 ± 1.1
aniline → CS.O=C(O)CC(=O)Nc1ccccc1   37.2 ± 1.1   -5.8 ± 1.1
silane → CSC(=O)CC(O)O[SiH3]   38.2 ± 0.7   -29.2 ± 0.6